Isomers by computed energy, kcal/mol (gas phase, electronic energies; best shapes found; machine-learned potential, ±0.7 kcal/mol)

isomer,energy
C=C=C1/C(=C/S)CCC1Br,0
C=C1[C@]23CC[C@@H](Br)[C@]12SC3,17
CC1=C2[C@H](Br)CC[C@@]12C=S,28